Computed reactions, easiest found (electronic energies, gas phase)

C=C/C=C(/C=O)CN
* [O-]/C=C1/C=CC[NH2+]C1, ΔE 20.4 ± 0.6 kcal/mol, barrier 33.8 ± 0.6 kcal/mol  (ring closure (ring of 6))
* C=C=C/C(=C\[O-])C[NH3+], ΔE 49.3 ± 0.6 kcal/mol, barrier 54.6 ± 0.6 kcal/mol  ([1,5] hydrogen shift)
* C/C=C\C1(C=O)CN1, ΔE 13.8 ± 0.6 kcal/mol, barrier 59.3 ± 2.1 kcal/mol
* N/C=C(\C=O)C1CC1, ΔE -1.8 ± 0.6 kcal/mol, barrier 62.3 ± 0.6 kcal/mol
* C=CCC1(C=O)CN1, ΔE 14.3 ± 0.6 kcal/mol, barrier 82.3 ± 0.6 kcal/mol
* C=C=C/C(=C\O)CN, ΔE 21.1 ± 0.6 kcal/mol, barrier 84.2 ± 0.6 kcal/mol  ([1,5] hydrogen shift)
* NC/C(=C/O)C1C=C1, ΔE 47.7 ± 0.6 kcal/mol, barrier 88.0 ± 0.6 kcal/mol